Calculated reactions (electronic energies, gas phase; products apart; closed-shell steps only; from a machine-learned potential)

C[CH2:1]C1=C2[C@]1(Cl)[C@@:2]2(C)[Cl:3]>>C/[CH:1]=C1/C2=[C:2](C)C21Cl.[ClH:3]
broken C1–H4, C2–Cl3; formed Cl3–H4
ΔE +19 ± 1 kcal/mol, Ea = 43 ± 1 kcal/mol

C=CC(F)N(C=[CH2:2])[OH:1]>>C=CC(F)/[N+](=C/[CH3:2])[O-:1]
broken O1–H3; formed C2–H3
ΔE -5 ± 1 kcal/mol, Ea = 33 ± 1 kcal/mol

O[N:3](C=[CH2:4])[CH:2](F)C=[CH2:1]>>O/[N:3]=C/[CH2:4][CH2:1]/C=[CH:2]/F
broken C2–N3; formed C1–C4
ΔE -12 ± 1 kcal/mol, Ea = 34 ± 1 kcal/mol

C=C[CH:1](F)[N:2](C=C)[OH:3]>>C=C/[C:1](F)=[N:2]\C=C.[OH2:3]
broken C1–H4, N2–O3; formed O3–H4
ΔE -31 ± 1 kcal/mol, Ea = 64 ± 1 kcal/mol

C=CC(F)[N:1]([OH:2])[CH:3]=C>>C=CC(F)[N:1]=[C:3]=C.[OH2:2]
broken N1–O2, C3–H4; formed O2–H4
ΔE -17 ± 1 kcal/mol, Ea = 75 ± 1 kcal/mol

COC(/N=C1/OCCC[CH2:2]1)=[O:1]>>CO/C(=N/C1=[CH:2]CCCO1)[OH:1]
broken C2–H3; formed O1–H3
ΔE +12 ± 1 kcal/mol, Ea = 31 ± 1 kcal/mol

O=[C:3](/N=[C:4]1\CCCCO1)[O:2][CH3:1]>>O=[C:3]=N[CH:4]1CCCCO1.[CH2:1]=[O:2]
broken C1–H5, O2–C3; formed C4–H5
ΔE +21 ± 1 kcal/mol, Ea = 58 ± 1 kcal/mol

COC(=O)/N=C1\CC[CH2:1][CH2:2][O:3]1>>COC(=O)/N=C(\CC[CH:1]=[CH2:2])[OH:3]
broken C1–H4, C2–O3; formed O3–H4
ΔE +4 ± 1 kcal/mol, Ea = 78 ± 1 kcal/mol

COC(/N=[C:2]1/OCCC[CH2:3]1)=[O:1]>>COC1=N[C@H:2]2OCCC[C@@H:3]2[O:1]1
broken C3–H4; formed O1–C3, C2–H4
ΔE +19 ± 1 kcal/mol, Ea = 88 ± 2 kcal/mol

COC(/N=C1/OCC[CH2:3][CH2:2]1)=[O:1]>>CO/C1=N/C(=[CH2:2])OCC[CH2:3][O:1]1
broken C2–C3; formed O1–C3
ΔE +33 ± 1 kcal/mol, Ea = 97 ± 1 kcal/mol

C1CN2C[C:2]([NH2:1])(C1)[O:3]C2>>C1CN(C[OH:3])C[C:2](=[NH:1])C1
broken N1–H4, C2–O3; formed O3–H4
ΔE +7 ± 1 kcal/mol, Ea = 54 ± 1 kcal/mol

N[C:1]12CCCN(C[O:2]1)[CH2:3]2>>N[C:1]1=[CH:3]N(C[OH:2])CCC1
broken C1–O2, C3–H4; formed O2–H4
ΔE +7 ± 1 kcal/mol, Ea = 66 ± 1 kcal/mol

C1C[CH2:3][C:2]2([NH2:1])CN1CO2>>C(C[CH3:3])N1CO[C:2](=[NH:1])C1
broken N1–H4, C2–C3; formed C3–H4
ΔE +9 ± 1 kcal/mol, Ea = 94 ± 1 kcal/mol

C1CN2CO[C:2]([NH2:1])(C1)[CH2:3]2>>C1CN([CH3:3])CO[C:2](=[NH:1])C1
broken N1–H4, C2–C3; formed C3–H4
ΔE +10 ± 1 kcal/mol, Ea = 100 ± 1 kcal/mol

NC12C[CH2:1][CH2:2][N:3](CO1)C2>>NC1(C[CH:1]=[CH2:2])C[NH:3]CO1
broken C1–H4, C2–N3; formed N3–H4
ΔE +13 ± 1 kcal/mol, Ea = 109 ± 1 kcal/mol

C=C(C(C)=O)[C:1](C)([OH:2])[O:3]OC>>C=C(C(C)=O)[C:1](C)=[O:2].CO[OH:3]
broken C1–O3, O2–H4; formed O3–H4
ΔE +14 ± 1 kcal/mol, Ea = 48 ± 1 kcal/mol

C=C(C(C)=O)[C:1](OOC)([CH3:2])[OH:3]>>C=C(C(C)=O)[C:1](OOC)=[CH2:2].[OH2:3]
broken C1–O3, C2–H4; formed O3–H4
ΔE +20 ± 1 kcal/mol, Ea = 70 ± 1 kcal/mol

CCCN([NH2:1])[CH:2](F)[O:3]C>>CCC[N+](=[NH:1])[CH-:2]F.C[OH:3]
broken N1–H4, C2–O3; formed O3–H4
ΔE +41 ± 1 kcal/mol, Ea = 59 ± 1 kcal/mol

CCCN(N)[CH:1](F)[O:2]C>>CCCN(N)[C:1]F.C[OH:2]
broken C1–O2, C1–H3; formed O2–H3
ΔE +46 ± 1 kcal/mol, Ea = 64 ± 1 kcal/mol

CC[CH2:1][N:2](C(F)OC)[NH2:3]>>CC/[CH:1]=[N:2]\C(F)OC.[NH3:3]
broken C1–H4, N2–N3; formed N3–H4
ΔE -6 ± 1 kcal/mol, Ea = 76 ± 1 kcal/mol

CC(C)C(N=[CH2:1])=[C:2](C)C>>CC(C)C1=N[CH2:1][C:2]1(C)C
formed C1–C2
ΔE -2 ± 1 kcal/mol, Ea = 39 ± 1 kcal/mol

CC(=C(N=[CH2:1])C(C)C)[CH3:2]>>CC(/C(=N\[CH3:1])C(C)C)=[CH2:2]
broken C2–H3; formed C1–H3
ΔE -1 ± 1 kcal/mol, Ea = 39 ± 1 kcal/mol

CC(C)C(N=[CH2:1])=[C:2](C)[CH3:3]>>CC(C)C1=N[CH2:1][CH2:3][CH:2]1C
broken C3–H4; formed C1–C3, C2–H4
ΔE -23 ± 1 kcal/mol, Ea = 76 ± 1 kcal/mol

CC(C)=C(C(C)[CH3:3])[N:2]=[CH2:1]>>CC(C)=C1C(C)[CH2:3][CH2:1][NH:2]1
broken C3–H4; formed C1–C3, N2–H4
ΔE -17 ± 1 kcal/mol, Ea = 100 ± 1 kcal/mol

O/N=C/C(=N/[CH2:2][SH:3])[OH:1]>>O/N=C/C(N=[CH2:2])=[O:1].[SH2:3]
broken O1–H4, C2–S3; formed S3–H4
ΔE +17 ± 1 kcal/mol, Ea = 29 ± 1 kcal/mol

O/N=C/C(O)=[N:1]/C[SH:2]>>O/N=C/C(O)=[NH+:1]/C[S-:2]
broken S2–H3; formed N1–H3
ΔE +29 ± 1 kcal/mol, Ea = 37 ± 1 kcal/mol

O/N=[CH:1]/C(O)=[N:2]/CS>>ON=[C:1]=C(O)[NH:2]CS
broken C1–H3; formed N2–H3
ΔE +33 ± 1 kcal/mol, Ea = 64 ± 1 kcal/mol

OC(=N\CS)/[CH:3]=[N:2]/[OH:1]>>O/C(=N\CS)[C:3]#[N:2].[OH2:1]
broken O1–N2, C3–H4; formed O1–H4
ΔE -24 ± 1 kcal/mol, Ea = 66 ± 1 kcal/mol